Isomers by computed energy, kcal/mol (gas phase, no zero-point energy; best shapes found; from a machine-learned potential)

| isomer | energy |
|---|---|
| CC1=NSC(C)N1 | 0.0 |
| C/C=N/C(C)=N\S | 19.0 ± 0.5 |
| C=C1NSC(C)N1 | 20.2 ± 0.5 |
| C=CN/C(C)=N\S | 23.7 ± 0.5 |
| CC1=N[SH+]C(C)[N-]1 | 31.1 ± 0.5 |
| CC=S=NC(C)=N | 35.8 ± 0.5 |
| C/C=[NH+]\C(C)=N/[S-] | 41.7 ± 0.5 |

---

| isomer | energy |
|---|---|
| C/C(=C/C=S)C[SiH3] | 0.0 |
| CC(=C/[SiH3])/C=C/S | 3.6 ± 0.5 |
| C[C@H]1[C@H]([SiH3])[C@@H]2S[C@H]12 | 13.4 ± 0.5 |
| CC1=C[C@@H](S)[C@H]1[SiH3] | 13.5 ± 0.5 |
| C[C@]12C[C@@H](S)[C@H]1[SiH2]2 | 23.4 ± 0.5 |

---

| isomer | energy |
|---|---|
| C=C1[C@@H](C)[C@H](C)O[C@@H]1O | 0.0 |
| C#C[C@@H](O)O[C@@H](C)CC | 35.8 ± 0.4 |
| C=C1O[C@H]1O[C@@H](C)CC | 37.0 ± 0.4 |

---

| isomer | energy |
|---|---|
| C=C(N)CC1(C)SCP1O | 0.0 |
| C=C(N)CC1(C)OPCS1 | 2.1 ± 0.7 |
| C=C(/C=C(\C)N)SCPO | 14.6 ± 0.7 |
| C=C(N)/C=C(\C)SCPO | 16.4 ± 0.7 |
| CC1(SCPO)C=C(N)C1 | 22.7 ± 0.7 |
| C[C@@H](SCPO)[C@@H]1CC1=N | 35.7 ± 0.7 |

---

| isomer | energy |
|---|---|
| [O-]CC(Cl)C1CCC1 | 0.0 |
| OC[C-](Cl)C1CCC1 | 18.7 ± 0.6 |
| OCC(Cl)[C-]1CCC1 | 22.6 ± 0.6 |
| [CH2-]C[C@@H]1COC[C@H]1Cl | 25.1 ± 0.6 |

---

| isomer | energy |
|---|---|
| C#CCC(C)(OC=O)C(C)=N | 0.0 |
| C#CCC(C)(OC=O)C(=C)N | 4.8 ± 0.8 |
| C#CCC(C)(O)/C(C)=N\C=O | 6.2 ± 0.8 |
| C=C=CN/C(C)=C(\C)OC=O | 11.6 ± 0.8 |